Calculated reactions (gas phase, electronic energies; reactants and products apart; closed-shell steps only; machine-learned potential)

CC(C)(C)[CH:4]=C=[N:3][CH2:2][CH3:1]>>CC(C)(C)[CH2:4]C#[N:3].[CH2:1]=[CH2:2]
broken C1–H5, C2–N3; formed C4–H5
ΔE -24 ± 3 kJ/mol   barrier 161 ± 3 kJ/mol

CCN=[C:1]=[CH:2]C(C)(C)[CH3:3]>>CC/N=[CH:1]/[CH:2]1C(C)(C)[CH2:3]1
broken C3–H4; formed C1–H4, C2–C3
ΔE -5 ± 3 kJ/mol   barrier 268 ± 9 kJ/mol


CS[Si]1(C)[CH2:1][S:2]1.C[C:3]1([SiH3])C=[CH:4]1>>CS[Si@]1(C)[CH2:1][C@@H:4](/C=[C:3](/C)[SiH3])[S:2]1
broken C1–S2, C3–C4; formed C1–C4, S2–C4
ΔE -287 ± 3 kJ/mol   barrier 207 ± 3 kJ/mol


CC1=[C:1](F)C[CH2:2]N1C>>CC1=[N+](C)[CH-:2]C[CH:1]1F
broken C2–H3; formed C1–H3
ΔE +101 ± 2 kJ/mol   barrier 245 ± 2 kJ/mol

CC1=[C:1](F)C[CH2:2][N:3]1C>>C/C([C:1]1(F)C[CH2:2]1)=[N:3]\C
broken C2–N3; formed C1–C2
ΔE +58 ± 2 kJ/mol   barrier 292 ± 9 kJ/mol

C[N:2]1CCC(F)=C1[CH3:1]>>C[NH+:2]1CC[C-](F)C1=[CH2:1]
broken C1–H3; formed N2–H3
ΔE +245 ± 2 kJ/mol   barrier 312 ± 2 kJ/mol

CN1C[CH2:4][C:2]([F:3])=[C:1]1C>>CN1C[CH:4]=[CH:2][C:1]1(C)[F:3]
broken C2–F3, C4–H5; formed C1–F3, C2–H5
ΔE -30 ± 2 kJ/mol   barrier 345 ± 2 kJ/mol